Reactions found by calculation (electronic energies, gas phase; relative to separate molecules; products apart, ions in contact; machine-learned potential)

C=C(C)[CH:3]=[CH2:4].COC[c:1]1cc[cH:2]o1 → C=C(C)[C@H:3]1[C@@:1]2(COC)C=C[C@H:2](O2)[CH2:4]1 ([4+2] cycloaddition): formed C1-C3, C2-C4; activation energy 93 ± 2 kJ/mol, energy change -39 ± 2 kJ/mol

C=C(C)[CH:3]=[CH2:4].COC[c:1]1cc[cH:2]o1 → C=C(C)[C@H:3]1[C@H:2]2C=C[C@:1](COC)(O2)[CH2:4]1 ([4+2] cycloaddition): formed C1-C4, C2-C3; activation energy 100 ± 2 kJ/mol, energy change -42 ± 2 kJ/mol

CC(C=[CH2:3])=[CH2:2].c1coc(CO[CH3:1])c1 → C/C(=C/[CH3:3])[CH2:2][CH2:1]OCc1ccco1 (addition): broken C1-H4; formed C1-C2, H4-C3; activation energy 236 ± 9 kJ/mol, energy change -94 ± 2 kJ/mol

---

N[C@@H]1CS[C@:1]([NH2:2])([Cl:3])[C@H]1OCBr → N[C@@H]1CS[C:1](=[NH:2])[C@H]1OCBr.[ClH:3] (loss of hydrogen chloride): broken C1-Cl3, N2-H4; formed Cl3-H4; activation energy 56 ± 3 kJ/mol, energy change 40 ± 3 kJ/mol

N[C@H]1C[S:1][C@:2](Cl)([NH2:3])[C@@H]1OCBr → N[C@@H](C[SH:1])[C@@H](OCBr)[C:2](Cl)=[NH:3] (rearrangement): broken S1-C2, N3-H4; formed S1-H4; activation energy 217 ± 3 kJ/mol, energy change 51 ± 3 kJ/mol

N[C@@:2]1([Cl:3])SC[C@H]([NH2:1])[C@H:4]1OCBr → N[C:2]1=[C:4](OCBr)C([NH3+:1])CS1.[Cl-:3] (loss of chloride): broken C2-Cl3, C4-H5; formed N1-H5; activation energy 274 ± 3 kJ/mol, energy change 27 ± 3 kJ/mol

N[C@@]1(Cl)S[CH2:3][C@H:2]([NH2:1])[C@H]1OCBr → N[C@@](Cl)(S[CH3:3])[C@H](OCBr)[CH:2]=[NH:1] (rearrangement): broken N1-H4, C2-C3; formed C3-H4; activation energy 414 ± 3 kJ/mol, energy change 71 ± 3 kJ/mol